Lowest calculated barriers found (electronic energies, gas phase; reactants and products apart; closed-shell steps only; machine-learned potential)

reaction, barrier, reaction energy (kcal/mol)
CCC(O)(CCl)/N=C/O>>CCC(O)(CCl)NC=O,37.6 ± 0.7,-9.0 ± 0.6
CCC(O)(CCl)/N=C/O>>CCC(=O)CCl.N=CO,47.5 ± 0.6,13.8 ± 0.6
CCC(O)(CCl)/N=C/O>>C=C.OC/N=C(\O)CCl,66.1 ± 0.6,34.6 ± 0.6
CCC(O)(CCl)/N=C/O>>C/C=C(CCl)/N=C/O.O,73.1 ± 0.6,17.9 ± 0.6
CCC(O)(CCl)/N=C/O>>CCC(=O)/N=C/O.CCl,84.8 ± 0.6,8.7 ± 0.6
CCC(O)(CCl)/N=C/O>>CC.O=C(CCl)/N=C/O,86.4 ± 0.6,11.6 ± 0.6
CC1(Cl)CC1(F)F>>C=C(C)C(F)(F)Cl,50.2 ± 0.5,-15.2 ± 0.5
CC1(Cl)CC1(F)F>>C/C(Cl)=C(/F)CF,64.9 ± 2.1,-4.8 ± 0.5
CC1(Cl)CC1(F)F>>C=C(Cl)C(C)(F)F,65.9 ± 2.1,-16.7 ± 0.5
CC1(Cl)CC1(F)F>>C=C1CC1(F)F.Cl,74.2 ± 0.5,29.9 ± 0.5
CC1(Cl)CC1(F)F>>CC1=CC1(F)F.Cl,74.2 ± 0.5,27.6 ± 0.5
CC1(Cl)CC1(F)F>>CC1(Cl)C=C1F.F,84.2 ± 0.5,38.4 ± 0.5
CC1(Cl)CC1(F)F>>C[C@@]1(F)C[C@@]1(F)Cl,90.9 ± 0.5,4.7 ± 0.5
CC/C(=C(\C)N)C(C)C(C)C>>CC[C@@H](C(C)=N)[C@@H](C)C(C)C,74.6 ± 0.8,-3.6 ± 0.8
C#C[C@@]1(C)[SiH2][C@@]1(C)OC>>COC1(C)[SiH2]C=C=C1C,30.6 ± 0.6,-3.7 ± 0.6
C#C[C@@]1(C)[SiH2][C@@]1(C)OC>>C=C=C(C)[SiH2]C(=C)OC,31.4 ± 0.7,-26.8 ± 0.7
C#C[C@@]1(C)[SiH2][C@@]1(C)OC>>C#CC1(C)[SiH2]C1=C.CO,73.1 ± 0.6,20.2 ± 0.7
CC1(N)C=CCN1C=N>>CC(=N)/C=C\C/N=C/N,44.8 ± 0.6,11.8 ± 0.6
CC1(N)C=CCN1C=N>>C=C(N)/C=C\C/N=C/N,52.8 ± 0.7,13.2 ± 0.6
CC1(N)C=CCN1C=N>>CC(=N)/C=C\CNC=N,56.1 ± 0.6,12.3 ± 0.6
CC1(N)C=CCN1C=N>>Cc1cccn1C=N.N,62.1 ± 0.6,-0.4 ± 0.6
CC1(N)C=CCN1C=N>>CC1([NH3+])[C-]=CCN1C=N,77.2 ± 0.6,60.3 ± 0.6
CC1(N)C=CCN1C=N>>C[C@@]12N[C@@H]1CCN2C=N,85.7 ± 0.6,13.4 ± 0.6
CC1(N)C=CCN1C=N>>C=CCN(C=N)C(C)=N,92.3 ± 0.7,8.7 ± 0.6
O=C(S)C(O)F.SC1COCS1>>O[C@@H](F)[C@](O)(S)[C@]1(S)COCS1,81.4 ± 0.8,-9.1 ± 0.8
C=C(S)OC(N)P>>CC(=O)S.NC=P,25.5 ± 0.5,-10.5 ± 0.5
C=C(S)OC(N)P>>CC(=O)S.N=CP,26.1 ± 0.5,-4.1 ± 0.5
C=C(S)OC(N)P>>C=C=S.NC(O)P,40.0 ± 0.5,18.5 ± 0.5
C=C(S)OC(N)P>>C=C(O)S.NC=P,40.8 ± 0.5,8.7 ± 0.5
CC1=NSCNC1(C)CN>>C=N.CC1=C(C)NSCN1,52.7 ± 0.7,32.7 ± 0.7
CC1=NSCNC1(C)CN>>C/C(CN)=C(\C)N=S.C=N,58.5 ± 2.1,50.5 ± 2.1
CC1=NSCNC1(C)CN>>C=C1NSCNC1(C)CN,64.8 ± 0.7,10.0 ± 0.7
CC1=NSCNC1(C)CN>>C=N[C@@](C)(CN)[C@H](C)N=S,77.7 ± 0.7,36.9 ± 2.1
CC1=NSCNC1(C)CN>>C=N[C@@](C)(CN)[C@@H](C)N=S,78.8 ± 0.7,36.0 ± 2.1
CC1=NSCNC1(C)CN>>C/C=N/SC/N=C(\C)CN,101.7 ± 0.8,14.1 ± 0.7